Lowest calculated barriers found (electronic energies, gas phase; products apart, ions in contact; closed-shell steps only; from a machine-learned potential)

CC(=O)CCCBr
  Br.C=CCC(C)=O   barrier 57.9 ± 0.5 kcal/mol, ΔE = 23.3 ± 0.5 kcal/mol  (loss of hydrogen bromide)
  C=C(C)O.C=CBr   barrier 66.4 ± 0.5 kcal/mol, ΔE = 38.5 ± 0.5 kcal/mol
  CC(=O)CC(C)Br   barrier 68.7 ± 0.5 kcal/mol, ΔE = -0.8 ± 0.5 kcal/mol
  C=C(O)CCCBr   barrier 69.9 ± 0.5 kcal/mol, ΔE = 12.4 ± 0.5 kcal/mol  ([1,3] hydrogen shift)
  C/C(O)=C\CCBr   barrier 71.4 ± 0.5 kcal/mol, ΔE = 12.4 ± 0.5 kcal/mol  ([1,3] hydrogen shift)
  C/C(O)=C/CCBr   barrier 71.9 ± 0.5 kcal/mol, ΔE = 10.6 ± 0.5 kcal/mol  ([1,3] hydrogen shift)
  C.O=C=CCCBr   barrier 89.7 ± 0.5 kcal/mol, ΔE = 28.1 ± 0.5 kcal/mol  (loss of methane)
  C[C@@]1(O)CC[C@H]1Br   barrier 93.8 ± 0.5 kcal/mol, ΔE = 14.8 ± 0.5 kcal/mol
  C=CC(C)=O.CBr   barrier 94.6 ± 2.1 kcal/mol, ΔE = 25.7 ± 0.5 kcal/mol  (loss of bromomethane)

* * *

FC(F)(F)OC(Br)CCOc1ccccc1
  C=CC(Br)OC(F)(F)F.O=C1C=CC=CC1   barrier 61.4 ± 1.1 kcal/mol, ΔE = 36.9 ± 1.1 kcal/mol

* * *

CC[C@@H](Br)[C@@H]1CO1
  Br.C/C=C/C1CO1   barrier 54.9 ± 0.5 kcal/mol, ΔE = 20.7 ± 0.5 kcal/mol  (loss of hydrogen bromide)
  CCC(Br)CC=O   barrier 60.3 ± 2.1 kcal/mol, ΔE = -21.5 ± 0.5 kcal/mol
  Br.CC/C=C1/CO1   barrier 65.0 ± 0.5 kcal/mol, ΔE = 29.4 ± 0.5 kcal/mol  (loss of hydrogen bromide)
  CC/C(Br)=C/CO   barrier 66.1 ± 0.5 kcal/mol, ΔE = -9.3 ± 0.5 kcal/mol
  OC[C@@H]1CC[C@H]1Br   barrier 80.8 ± 0.5 kcal/mol, ΔE = -7.1 ± 0.5 kcal/mol

* * *

CC#CC(Br)CCN(C)C
  CC(Br)=C=CCCN(C)C   barrier 46.4 ± 2.1 kcal/mol, ΔE = 2.2 ± 0.7 kcal/mol  ([1,3] shift of a group)
  Br.CC#C/C=C/CN(C)C   barrier 51.2 ± 0.7 kcal/mol, ΔE = 17.4 ± 0.8 kcal/mol  (loss of hydrogen bromide)
  Br.C=C=C=CCCN(C)C   barrier 52.9 ± 0.7 kcal/mol, ΔE = 31.1 ± 0.8 kcal/mol  (loss of hydrogen bromide)
  C=CN(C)C.CC=C=CBr   barrier 63.1 ± 0.7 kcal/mol, ΔE = 24.1 ± 0.7 kcal/mol

* * *

CCC(Br)C(C)C
  Br.CCC=C(C)C   barrier 50.1 ± 0.5 kcal/mol, ΔE = 21.0 ± 0.5 kcal/mol  (loss of hydrogen bromide)
  Br.C/C=C/C(C)C   barrier 51.2 ± 0.5 kcal/mol, ΔE = 21.5 ± 0.5 kcal/mol  (loss of hydrogen bromide)
  Br.C/C=C\C(C)C   barrier 51.6 ± 0.5 kcal/mol, ΔE = 22.7 ± 0.5 kcal/mol  (loss of hydrogen bromide)
  CC(C)CC(C)Br   barrier 61.7 ± 0.5 kcal/mol, ΔE = -0.4 ± 0.5 kcal/mol
  CC[C@@H](C)[C@@H](C)Br   barrier 65.0 ± 0.5 kcal/mol, ΔE = 0.4 ± 0.5 kcal/mol
  C.C=CC(Br)CC   barrier 92.5 ± 2.1 kcal/mol, ΔE = 22.6 ± 0.5 kcal/mol  (loss of methane)

* * *

C=CCC(Br)CCSC
  Br.C=CC/C=C\CSC   barrier 56.6 ± 0.7 kcal/mol, ΔE = 22.6 ± 0.7 kcal/mol  (loss of hydrogen bromide)
  C=CCC1CC[S+]1C.[Br-]   barrier 60.8 ± 0.6 kcal/mol, ΔE = 31.7 ± 0.7 kcal/mol  (loss of bromide)
  C=CC.CSC/C=C/Br   barrier 62.8 ± 0.6 kcal/mol, ΔE = 25.1 ± 0.6 kcal/mol  (loss of propene)
  C=CC.CSC/C=C\Br   barrier 63.9 ± 0.6 kcal/mol, ΔE = 26.3 ± 0.6 kcal/mol  (loss of propene)
  CSC[C@@H]1[C@H](Br)C[C@@H]1C   barrier 96.2 ± 0.7 kcal/mol, ΔE = 1.8 ± 0.6 kcal/mol

* * *

C=CC(Br)CCC(N)=O
  Br.C=C/C=C/CC(N)=O   barrier 47.8 ± 0.6 kcal/mol, ΔE = 19.3 ± 0.7 kcal/mol  (loss of hydrogen bromide)
  C=CC(Br)CCC(=N)O   barrier 48.0 ± 0.6 kcal/mol, ΔE = 12.5 ± 0.6 kcal/mol  ([1,3] hydrogen shift)
  C[C@@H]1OC(N)=CC[C@@H]1Br   barrier 59.2 ± 0.6 kcal/mol, ΔE = 8.7 ± 0.6 kcal/mol
  N=C1CCC(Br)CCO1   barrier 64.9 ± 0.7 kcal/mol, ΔE = 9.9 ± 0.6 kcal/mol
  C=CC(Br)C/C=C(/N)O   barrier 70.6 ± 0.6 kcal/mol, ΔE = 24.6 ± 0.6 kcal/mol  ([1,3] hydrogen shift)
  O=C1CCC(Br)CCN1   barrier 71.9 ± 0.6 kcal/mol, ΔE = -11.5 ± 0.6 kcal/mol
  NC1CCC(Br)=CCO1   barrier 77.6 ± 0.6 kcal/mol, ΔE = 22.0 ± 0.6 kcal/mol
  C=CC(Br)CC.N=C=O   barrier 87.8 ± 0.6 kcal/mol, ΔE = 17.1 ± 0.6 kcal/mol  (loss of isocyanic acid)

* * *

C=CC(=O)C(C)(C)CC
  C=C.C=CC(O)=C(C)C   barrier 58.1 ± 0.4 kcal/mol, ΔE = 34.8 ± 0.4 kcal/mol  (loss of ethylene)
  C=C=C(O)C(C)(C)CC   barrier 71.4 ± 0.4 kcal/mol, ΔE = 24.1 ± 0.4 kcal/mol  ([1,3] hydrogen shift)
  C=CC=O.CC=C(C)C   barrier 77.0 ± 0.4 kcal/mol, ΔE = 25.9 ± 0.4 kcal/mol
  CC1(C)CCCCC1=O   barrier 92.2 ± 0.4 kcal/mol, ΔE = -20.8 ± 0.4 kcal/mol
  CC[C@@]1(C)C[C@@H](C)C1=O   barrier 94.9 ± 0.5 kcal/mol, ΔE = -0.2 ± 0.4 kcal/mol

* * *

CP(C)(=O)[C@@H]1C[C@@H](C=O)CO1
  CP(C)(=O)C1C/C(=C\O)CO1   barrier 47.4 ± 0.8 kcal/mol, ΔE = 8.5 ± 0.8 kcal/mol
  C=O.CP(C)(=O)C1CC=CO1   barrier 69.1 ± 0.8 kcal/mol, ΔE = 28.2 ± 0.8 kcal/mol  (loss of formaldehyde)
  C[P+]1(C)OC[C@H](C=O)C[C@@H]1[O-]   barrier 77.5 ± 0.8 kcal/mol, ΔE = 39.6 ± 0.8 kcal/mol  ([1,4] shift of a group)
  C=O.CP(C)(=O)C1C=CCO1   barrier 79.7 ± 0.8 kcal/mol, ΔE = 32.8 ± 0.8 kcal/mol  (loss of formaldehyde)
  CP(C)(=O)/C=C\C(C=O)CO   barrier 87.4 ± 0.8 kcal/mol, ΔE = 6.5 ± 0.8 kcal/mol

* * *

CCC(C)/C(N)=C(/C)CO
  CC[C@@H](C)C(=N)[C@@H](C)CO   barrier 65.9 ± 0.7 kcal/mol, ΔE = -2.1 ± 0.7 kcal/mol  ([1,3] hydrogen shift)
  C/C=C(\N)C(C)CC.C=O   barrier 66.4 ± 0.7 kcal/mol, ΔE = 19.5 ± 0.7 kcal/mol  (loss of formaldehyde)
  C/C=C(/N)C(C)CO.C=C   barrier 67.7 ± 0.7 kcal/mol, ΔE = 27.1 ± 0.7 kcal/mol  (loss of ethylene)
  C.CC/C=C(N)\C(C)=C\O   barrier 88.8 ± 0.7 kcal/mol, ΔE = 16.2 ± 0.7 kcal/mol  (loss of methane)

* * *

CCCC(O)(F)C#N
  CCCC(=O)C#N.F   barrier 46.3 ± 0.6 kcal/mol, ΔE = 8.8 ± 0.6 kcal/mol  (loss of hydrogen fluoride)
  CCCC(=O)F.[C-]#[NH+]   barrier 59.7 ± 0.6 kcal/mol, ΔE = 17.8 ± 0.6 kcal/mol
  CC/C=C(\O)C#N.F   barrier 61.5 ± 0.6 kcal/mol, ΔE = 14.5 ± 0.6 kcal/mol  (loss of hydrogen fluoride)
  CC/C=C(/O)C#N.F   barrier 61.5 ± 0.6 kcal/mol, ΔE = 14.9 ± 0.6 kcal/mol  (loss of hydrogen fluoride)
  CC/C=C(\F)C#N.O   barrier 82.3 ± 0.6 kcal/mol, ΔE = 19.1 ± 0.6 kcal/mol  (loss of water)
  CCC.N#CC(=O)F   barrier 91.8 ± 0.6 kcal/mol, ΔE = 15.0 ± 0.6 kcal/mol

* * *

C=CC(Br)CCc1cccs1
  Br.C=C/C=C\Cc1cccs1   barrier 53.4 ± 0.8 kcal/mol, ΔE = 18.4 ± 0.8 kcal/mol  (loss of hydrogen bromide)
  C=C[C@@H](Br)[C@@H]1C[C@@]12C=CCS2   barrier 91.7 ± 0.8 kcal/mol, ΔE = 27.3 ± 0.8 kcal/mol